Calculated reaction energies (electronic energies, gas phase; products apart; closed-shell steps only; ±2 kJ/mol)

CCC/C(F)=C(\C)O

| product | reaction energy (kJ/mol) |
|---|---|
| CCC=C=C(C)O.F | 116 |
| C=C.C=C(F)C(C)O | 131 |
| C[C@@H]1C[C@]1(F)[C@@H](C)O | 47 |
| C=C=C(F)CCC.O | 141 |